Computed reactions and their energies (gas phase, electronic energies; products apart; closed-shell steps only; from a machine-learned potential)

{"reactant": "C[C@@H]1NCNN[C@@]1(C)N", "reactions_kcal_mol": [{"product": "C[C@@H]1NCN[N-][C@@]1(C)[NH3+]", "reaction_energy": 56.0, "error": 0.6, "type": "[1,3] hydrogen shift"}, {"product": "C=NN[C@@](C)(N)[C@H](C)N", "reaction_energy": 5.0, "error": 0.6}, {"product": "CC1=NNCNC1C.N", "reaction_energy": 5.4, "error": 0.6, "type": "loss of ammonia"}]}

---

{"reactant": "C=CC[C@@]1(N)OCO[C@@H]1N=N", "reactions_kcal_mol": [{"product": "C=CCC1(N)[CH-][OH+]CO1.N#N", "reaction_energy": 26.3, "error": 0.8, "type": "loss of nitrogen"}, {"product": "C[C@H]1C[C@@]2(N)OCOC2=NN1", "reaction_energy": -24.5, "error": 0.8}, {"product": "C=CC.N=NC1OCOC1=N", "reaction_energy": 15.0, "error": 0.8, "type": "loss of propene"}, {"product": "C=CCC(=N)C(NN)OC=O", "reaction_energy": -11.8, "error": 0.8}, {"product": "C=CCC(=N)OCO/C=[NH+]\\[NH-]", "reaction_energy": 28.2, "error": 0.8}]}

---

{"reactant": "N#CSCC=S", "reactions_kcal_mol": [{"product": "C=CSN=C=S", "reaction_energy": 3.6, "error": 0.4, "type": "[3,3] sigmatropic shift"}, {"product": "C=CSSC#N", "reaction_energy": -2.2, "error": 0.4, "type": "[1,3] shift of a group"}, {"product": "C=CSC1=NS1", "reaction_energy": 32.9, "error": 0.4}, {"product": "S=C=NC1CS1", "reaction_energy": -5.0, "error": 0.4}, {"product": "C=C=S.N=C=S", "reaction_energy": 14.4, "error": 0.4}, {"product": "N#CS/C=C/S", "reaction_energy": 0.5, "error": 0.4, "type": "[1,3] hydrogen shift"}]}

---

{"reactant": "CC(CN)CN(C)C", "reactions_kcal_mol": [{"product": "C=C(C)CN.CNC", "reaction_energy": 19.3, "error": 0.6, "type": "loss of dimethylamine"}, {"product": "C=C(C)CN(C)C.N", "reaction_energy": 12.6, "error": 0.6, "type": "loss of ammonia"}, {"product": "C=N.CCCN(C)C", "reaction_energy": 23.4, "error": 0.6}]}

---

{"reactant": "CCOC(O)=C=O", "reactions_kcal_mol": [{"product": "C[C@@H]1O[C@]1(O)C=O", "reaction_energy": -20.8, "error": 0.3}, {"product": "CCC(=O)C(=O)O", "reaction_energy": -60.1, "error": 0.3, "type": "[1,3] shift of a group"}, {"product": "O=CC1(O)CCO1", "reaction_energy": -22.1, "error": 0.3}]}

---

{"reactant": "C=C1C[SiH2]C(=N)OC1NC", "reactions_kcal_mol": [{"product": "C=C(/C=N/C)C[SiH2]C(=N)O", "reaction_energy": -4.9, "error": 0.7}, {"product": "C=C(C[SiH2]C#N)C(O)NC", "reaction_energy": -8.9, "error": 0.7}, {"product": "C=C(C[SiH]=C=N)C(O)NC", "reaction_energy": 41.3, "error": 0.7}, {"product": "C=C(C[SiH3])C(NC)OC#N", "reaction_energy": 18.4, "error": 0.7}]}